Calculated reactions, lowest barriers found (gas phase, no zero-point energy; relative to separate molecules; products in contact; closed-shell steps only; from a machine-learned potential)

C1P[C@@H]2N[C@H]12.CO/C=C(/C)Cl
→ COC[C@](C)(Cl)N1[C@@H]2CP[C@@H]21: reaction energy -22.4 ± 0.8 kcal/mol   barrier 57.8 ± 0.8 kcal/mol

C=C(O)/C(CN)=N/O
→ NCC1=C(O)CN1O: reaction energy +24.5 ± 0.6 kcal/mol   barrier 50.1 ± 0.6 kcal/mol
→ O[N-]C1=C(O)C[NH2+]C1: reaction energy +50.8 ± 0.6 kcal/mol   barrier 58.1 ± 0.6 kcal/mol
→ CC(=O)/C(CN)=N/O: reaction energy -9.8 ± 0.6 kcal/mol   barrier 60.7 ± 0.6 kcal/mol
→ C=C(O)C(CN)N=O: reaction energy +17.4 ± 0.6 kcal/mol   barrier 83.4 ± 0.6 kcal/mol
→ C/C(O)=C(/CN)N=O: reaction energy +10.5 ± 0.6 kcal/mol   barrier 89.2 ± 2.1 kcal/mol

N=C/C(O)=C/O.OC1(Cl)NCO1
→ O=C1NCO1.[Cl-].[NH2+]=C/C(O)=C/O: reaction energy -36.7 ± 0.8 kcal/mol   barrier -0.7 ± 0.8 kcal/mol

C1SC2=C1ON2
→ N=C1SCC1=O: reaction energy -105.5 ± 0.4 kcal/mol   barrier 7.7 ± 0.5 kcal/mol
→ C=C1ONC1=S: reaction energy -50.8 ± 0.4 kcal/mol   barrier 24.0 ± 2.1 kcal/mol